Calculated reactions, lowest barriers found (gas phase, no zero-point energy; products apart; closed-shell steps only)

**C=C(C/C=C/C)C(C)N**
- C=C[C@@H]1C[C@@]1(C)[C@@H](C)N: reaction energy 5 ± 1 kcal/mol   barrier 59 ± 1 kcal/mol
- C[C@@H]1C[C@@]2([C@H](C)N)C[C@@H]12: reaction energy 9 ± 1 kcal/mol   barrier 66 ± 2 kcal/mol
- C=C[C@@H]1C[C@]1(C)[C@H](C)N: reaction energy 6 ± 1 kcal/mol   barrier 68 ± 1 kcal/mol
- C/C=C/C=C(/C)C(C)N: reaction energy -5 ± 1 kcal/mol   barrier 79 ± 1 kcal/mol  ([1,3] hydrogen shift)
**C/N=C(\C=S)C1CC1**
- C=N/C(=C\S)C1CC1: reaction energy 1 ± 1 kcal/mol   barrier 27 ± 1 kcal/mol  ([1,5] hydrogen shift)
**C=NO[C@@]1(P)C[C@@H]1C**
- C=NOC(=P)C(C)C: reaction energy -12 ± 1 kcal/mol   barrier 65 ± 2 kcal/mol
**N=C1C2CC=C=NN12**
- N#C[C@@H]1C[C@@H]2N=C2N1: reaction energy -44 ± 1 kcal/mol   barrier 2 ± 1 kcal/mol  ([3,3] sigmatropic shift)
**CC#CC#CS[SiH3]**
- CC#CC([SiH3])=C=S: reaction energy 0 ± 1 kcal/mol   barrier 30 ± 1 kcal/mol  ([1,3] shift of a group)
- CC=C=C=C1[SiH2]S1: reaction energy -3 ± 1 kcal/mol   barrier 52 ± 1 kcal/mol
- C=C=C=C=CS[SiH3]: reaction energy 10 ± 1 kcal/mol   barrier 82 ± 1 kcal/mol  ([1,5] hydrogen shift)
- CC#CC#C[SiH2]S: reaction energy -19 ± 1 kcal/mol   barrier 84 ± 1 kcal/mol
**C/N=C1\COCCC1N**
- CN[C@@]12COCC[C@@H]1N2: reaction energy 13 ± 1 kcal/mol   barrier 59 ± 1 kcal/mol
- C=C(NC)C(N)CC=O: reaction energy 0 ± 1 kcal/mol   barrier 63 ± 1 kcal/mol
- C=NC(=C)C(N)CCO: reaction energy 11 ± 1 kcal/mol   barrier 77 ± 1 kcal/mol
- C=C1C(N)CCON1C: reaction energy 32 ± 1 kcal/mol   barrier 78 ± 2 kcal/mol  ([1,3] shift of a group)
- C=CC(N)/C(CO)=N/C: reaction energy 13 ± 1 kcal/mol   barrier 82 ± 1 kcal/mol
- CCOC/C(C=N)=N\C: reaction energy 13 ± 1 kcal/mol   barrier 105 ± 1 kcal/mol
**N=C=C1CC=NN1**
- N[C]C1=NN=CC1: reaction energy 12 ± 1 kcal/mol   barrier 44 ± 1 kcal/mol  ([1,4] hydrogen shift)
- N=CC1=NN=CC1: reaction energy -21 ± 1 kcal/mol   barrier 54 ± 1 kcal/mol  ([1,3] hydrogen shift)
- C1=NNC2(C=N2)C1: reaction energy 9 ± 1 kcal/mol   barrier 61 ± 1 kcal/mol
- N=C=C1C=C[N-][NH2+]1: reaction energy 36 ± 1 kcal/mol   barrier 66 ± 1 kcal/mol  (hydrogen shift)
- N=C=C1C[C]NN1: reaction energy 37 ± 1 kcal/mol   barrier 75 ± 1 kcal/mol  ([1,2] hydrogen shift)
- C=C[N-][NH+]=C=C=N: reaction energy 47 ± 1 kcal/mol   barrier 77 ± 2 kcal/mol  (ring opening)
**CCCOC(F)CS**
- CCCOC1CS1.F: reaction energy 18 ± 1 kcal/mol   barrier 50 ± 1 kcal/mol  (loss of hydrogen fluoride)
- CCCO/C=C/S.F: reaction energy 21 ± 1 kcal/mol   barrier 54 ± 1 kcal/mol  (loss of hydrogen fluoride)
- C=CC.OC(F)CS: reaction energy 14 ± 1 kcal/mol   barrier 70 ± 1 kcal/mol  (loss of propene)
- CCCO.F/C=C/S: reaction energy 29 ± 1 kcal/mol   barrier 78 ± 1 kcal/mol
- CCCF.O=CCS: reaction energy 15 ± 1 kcal/mol   barrier 79 ± 1 kcal/mol
- C=C(F)OCCC.S: reaction energy 22 ± 1 kcal/mol   barrier 80 ± 2 kcal/mol  (loss of hydrogen sulfide)
- CCC.O=C(F)CS: reaction energy -2 ± 1 kcal/mol   barrier 98 ± 1 kcal/mol